Calculated reactions, lowest barriers found (gas phase, no zero-point energy; products apart; from a machine-learned potential)

reaction, barrier, reaction energy (kJ/mol)
C[C@@H](N)N[C@]1(C)CN1C >> CNC/C(C)=N/C(C)N  166 ± 3  -62 ± 3
C[C@@H](N)N[C@]1(C)CN1C >> [CH2-]/[N+](C)=C(/C)NC(C)N  197 ± 3  +90 ± 3
C[C@@H](N)N[C@]1(C)CN1C >> C/C=N/C1(C)CN1C.N  217 ± 3  +43 ± 3
C[C@@H](N)N[C@]1(C)CN1C >> CC=N.CN1CC1(C)N  262 ± 3  +67 ± 3
C[C@@H](N)N[C@]1(C)CN1C >> C=NC(C)(C)NC(C)N  290 ± 9  -57 ± 3
C[C@@H](N)N[C@]1(C)CN1C >> C=CNC1(C)CN1C.N  307 ± 3  +68 ± 3
C#CCN(OC(F)(F)F)C(=O)O >> C#CCNOC(F)(F)F.O=C=O  178 ± 4  -23 ± 4
C#CCN(OC(F)(F)F)C(=O)O >> C=C=CO/C(O)=N/OC(F)(F)F  210 ± 4  +74 ± 4
C#CCN(OC(F)(F)F)C(=O)O >> C=C1CN(OC(F)(F)F)C(=O)O1  255 ± 4  -96 ± 4
C#CCN(OC(F)(F)F)C(=O)O >> O=C(O)N1C/C(=C/F)C(F)(F)O1  421 ± 4  -73 ± 4
CCN/N=C(/Br)CS >> C=C(Br)/N=N/CC.S  177 ± 2  +104 ± 2
CCN/N=C(/Br)CS >> CCNNC1(Br)CS1  273 ± 2  +39 ± 2
CCN/N=C(/Br)CS >> CC=N.N=C(Br)CS  282 ± 9  -24 ± 2
C=C1C[C@@](N)([C@@H](C)N)OC1=O >> C=C(CC(=N)C(C)N)C(=O)O  170 ± 3  +45 ± 3
C=C1C[C@@](N)([C@@H](C)N)OC1=O >> C=C(C)C(=O)OC(=N)C(C)N  436 ± 3  +57 ± 3